Calculated barriers (electronic energies, gas phase; relative to separate molecules; closed-shell steps only)

O=C1C=CC(Cl)C1=O

| product | barrier (kcal/mol) |
|---|---|
| O=C=C/C=C(/Cl)C=O | 66.3 ± 0.6 |
| O=C1C=CC(Cl)=C1O | 81.2 ± 0.6 |
| O=C1C(O)=C=CC1Cl | 81.9 ± 0.6 |
| O=C1C(O)=CC=C1Cl | 90.9 ± 0.6 |


C=CC(=C)C=N.CC1=CC12CN2

| product | barrier (kcal/mol) |
|---|---|
| C=C[C@](C)(C=N)[C@H]1C(=C)[C@]12CN2 | 36.7 ± 0.8 |


C=C/C=C/Cl.CC[Si](C)(N)S

| product | barrier (kcal/mol) |
|---|---|
| C/C=C\[C@H](Cl)S[Si@@](C)(N)CC | 33.2 ± 0.8 |
| CC[Si](C)(N)SC/C=C\CCl | 35.0 ± 0.8 |
| C=CC[C@H](Cl)S[Si@@](C)(N)CC | 53.6 ± 2.2 |
| C=CC[C@H](Cl)N[Si@](C)(S)CC | 54.2 ± 0.8 |
| CC[Si](C)(S)NCC/C=C/Cl | 57.1 ± 0.8 |
| C=C/C=C\S[Si](C)(N)CC.Cl | 59.6 ± 0.8 |


C=NC(N)(C=O)SN

| product | barrier (kcal/mol) |
|---|---|
| NSC1OCN=C1N | 26.7 ± 0.6 |
| C=NC([O-])C(=[NH2+])SN | 35.6 ± 0.6 |
| C/N=C(\N)C=O.N=S | 37.4 ± 0.6 |


C=C/N=C(\N)C(C)(C)C(C)=O

| product | barrier (kcal/mol) |
|---|---|
| C/C=N\C(=N)C(C)(C)C(C)=O | 32.8 ± 0.8 |


C[C@]1(Br)OOC=C[C@@H]1CON

| product | barrier (kcal/mol) |
|---|---|
| CC(=O)Br.NOC/C=C\C=O | 9.9 ± 0.8 |